Calculated start, saddle point and product (gas phase, no zero-point energy; ±0.6 kcal/mol)

O=[N+]([O-])/C=C\C1CC1 → [O-]/[N+](O)=C/C=C1CC1 ([1,5] hydrogen shift)

Reactant (Å):
C 1.3 -0.4 1.4
C 1.8 -0.9 0.1
C 0.3 -0.5 0.3
C -0.1 0.7 -0.3
C -1.3 1.1 -0.8
N -2.5 0.3 -0.9
O -3.4 0.9 -1.4
O -2.4 -0.9 -0.5
H 1.2 -1.1 2.2
H 1.6 0.6 1.7
H 2.4 -0.3 -0.5
H 2.0 -2.0 -0.0
H -0.4 -1.3 0.3
H 0.7 1.5 -0.3
H -1.4 2.1 -1.2

Transition state (Å), 44.3 kcal/mol above it:
C 1.5 -0.5 1.3
C 1.4 -1.1 -0.0
C 0.3 -0.2 0.5
C -0.2 1.1 0.1
C -1.2 1.3 -0.7
N -2.0 0.2 -1.2
O -3.0 0.3 -1.7
O -1.6 -1.0 -0.8
H 1.4 -1.2 2.2
H 2.3 0.3 1.5
H 2.0 -0.7 -0.8
H 1.1 -2.1 -0.1
H -0.8 -0.8 0.1
H 0.2 2.0 0.7
H -1.6 2.2 -1.0

Product (Å), at 25.0 kcal/mol:
C 1.7 -0.3 1.4
C 1.2 -1.2 0.3
C 0.6 0.1 0.6
C -0.3 1.0 0.4
C -1.4 1.2 -0.5
N -1.8 0.3 -1.5
O -2.8 0.5 -2.2
O -1.2 -0.9 -1.6
H 1.5 -0.7 2.4
H 2.7 0.1 1.2
H 1.7 -1.3 -0.6
H 0.6 -2.1 0.6
H -0.5 -0.9 -0.9
H -0.2 1.9 1.0
H -2.0 2.1 -0.5

Changing bonds at start, saddle and product (Å; atoms numbered as listed): C3–H13 1.07, 1.38, 2.05; O8–H13 2.25, 1.19, 0.97


CC(=N)OC(=O)CF → CC#N.O=C(O)CF

Reactant (Å):
C -0.7 0.9 -2.0
C -0.2 1.1 -0.6
N -0.1 2.2 0.0
O 0.0 -0.2 -0.1
C 0.5 -0.5 1.1
O 0.7 0.3 2.0
C 0.7 -2.0 1.3
F 1.2 -2.3 2.5
H -0.9 1.9 -2.4
H -1.6 0.3 -2.0
H 0.0 0.5 -2.6
H 0.2 2.0 1.0
H -0.3 -2.5 1.1
H 1.4 -2.3 0.5

Transition state (Å), 21.6 kcal/mol above it:
C -0.8 1.1 -2.1
C -0.3 1.4 -0.7
N -0.0 2.1 0.2
O -0.0 -0.5 -0.2
C 0.4 -0.6 1.0
O 0.7 0.4 1.8
C 0.7 -2.0 1.4
F 1.2 -2.1 2.7
H -1.0 2.1 -2.5
H -1.7 0.5 -2.0
H -0.0 0.6 -2.6
H 0.3 1.5 1.1
H -0.2 -2.6 1.3
H 1.4 -2.4 0.7

Product (Å), at -7.9 kcal/mol:
C -0.9 1.6 -2.2
C -0.4 2.1 -0.9
N -0.1 2.4 0.2
O 0.0 -0.8 -0.2
C 0.4 -0.9 0.9
O 0.7 0.1 1.7
C 0.8 -2.3 1.5
F 1.2 -2.2 2.8
H -1.1 2.4 -2.8
H -1.7 0.9 -2.0
H -0.0 1.0 -2.6
H 0.4 0.9 1.3
H -0.1 -2.9 1.5
H 1.5 -2.7 0.9

Changing bonds at start, saddle and product (Å; atoms numbered as listed): C2–O4 1.41, 1.91, 3.01; N3–H12 1.01, 1.17, 1.92; O6–H12 2.02, 1.33, 0.98